Calculated reactions and barriers (gas phase, electronic energies; products apart; closed-shell steps only; machine-learned potential, ±3 kJ/mol)

N=C1[C@@H](N)/C(=C\S)[CH2:3][C@H:1]1[Cl:2]>>N=C1C(N)/C(=C\S)[CH:3]=[CH:1]1.[ClH:2]
broken C1–Cl2, C3–H4; formed Cl2–H4
barrier 236 kJ/mol, ΔE = 32 kJ/mol

S/C=C1/C[C@@H](Cl)[C:2](=[NH:1])[C@H]1[NH2:3]>>S/C=C1/C[C@@H](Cl)[C@:2]2([NH2:1])[C@H]1[NH:3]2
broken N3–H4; formed N1–H4, C2–N3
barrier 239 kJ/mol, ΔE = 45 kJ/mol

N=C1[C@H](Cl)C/[C:1](=C/[SH:2])[C@@H]1N>>N=C1[C@H](Cl)C[C@H:1](C=[S:2])[C@@H]1N
broken S2–H3; formed C1–H3
barrier 265 kJ/mol, ΔE = 4 kJ/mol

N[C@H]1/C(=C\S)C[C@@H:3](Cl)[C:2]1=[NH:1]>>NC(/C(=C\S)C[CH2:3]Cl)[C:2]#[N:1]
broken N1–H4, C2–C3; formed C3–H4
barrier 401 kJ/mol, ΔE = 16 kJ/mol